Calculated reactions, lowest barriers found (gas phase, electronic energies; reactants and products apart; closed-shell steps only)

reaction, barrier, reaction energy (kJ/mol)
COC(=O)C1NN1 >> CO/C([O-])=C/[NH+]=N  185 ± 2  -14 ± 2
COC(=O)C1NN1 >> CO/C([O-])=C\[NH+]=N  192 ± 3  -6 ± 2
COC(=O)C1NN1 >> CO.O=C=C1NN1  383 ± 2  277 ± 2
[BH3-]N(C#[S+])CCc1ccccc1 >> [BH3-][N+]1=CC[C@@H]2C=CC=C[C@H]2C1=S  305 ± 4  88 ± 4
CC1=C=C(N)B1.CN(S)C#N >> CC(=C=C(N)BN(C)S)C#N  118 ± 9  -346 ± 3
CC1=C=C(N)B1.CN(S)C#N >> CC1=[BH-]C(N)=C1[N+]#CN(C)S  123 ± 5  -155 ± 3
NCC(=S)CO.O=C1CSC1=S >> NCC(=S)COC1(O)CSC1=S  153 ± 4  -46 ± 4
NCC(=S)CO.O=C1CSC1=S >> NCC(=S)COSC1=C(O)CS1  161 ± 4  62 ± 4
NCC(=S)CO.O=C1CSC1=S >> NCC(=S)CO[SH+]C1=C([O-])CS1  207 ± 4  144 ± 4